Calculated reactions and barriers (gas phase, no zero-point energy; closed-shell steps only; ±0.5 kcal/mol)

reactant: CCC1=[CH:4][C@@H]2C[C@H:3]1[CH2:1]C=[CH:2]2
product: CCC1=[CH:3]C[C@@H]2[C@H:2](C=[CH2:1])[C@H:4]12
bonds: broken C1-C3; formed C2-C4
reaction energy: +22.1 kcal/mol
barrier: 45.8 kcal/mol

reactant: C[CH2:4]C1=[CH:3][C@@H]2C[C@H]1C[CH:1]=[CH:2]2
product: C/[CH:4]=C1\[C@H]2C[C@@H]3[C@H:2]([CH2:1]C2)[C@H:3]13
bonds: broken C4-H5; formed C1-H5, C2-C3
reaction energy: +2.2 kcal/mol
barrier: 51.8 kcal/mol

reactant: CC[C:3]1=[CH:4][C@@H]2C[C@H]1[CH2:1]C=[CH:2]2
product: CC[C@H:3]1[C@H]2C[C@@H]3[C@H:2](C=[CH:1]2)[C@@H:4]31
bonds: broken C1-H5; formed C2-C4, C3-H5
reaction energy: +0.5 kcal/mol
barrier: 54.3 kcal/mol

* * *

reactant: N=C1CC(=[C:4]=O)[S:3][CH:2]1[CH3:1]
product: N=C(CC(=[S:3])[CH:4]=O)[CH:2]=[CH2:1]
bonds: broken C1-H5, C2-S3; formed C4-H5
reaction energy: +11.0 kcal/mol
barrier: 59.8 kcal/mol

reactant: C[CH:1]1SC(=C=O)C[C:2]1=[NH:3]
product: C[CH2:1]SC(=C=O)C[C:2]#[N:3]
bonds: broken C1-C2, N3-H4; formed C1-H4
reaction energy: -1.8 kcal/mol
barrier: 93.9 kcal/mol

reactant: C[CH:1]1[S:2]C(=C=O)C[C:3]1=[NH:4]
product: C[C-:1]1[S+:2]2C(=C=O)C[C:3]12[NH2:4]
bonds: broken C1-H5; formed S2-C3, N4-H5
reaction energy: +51.9 kcal/mol
barrier: 104.6 kcal/mol